Calculated barriers (gas phase, electronic energies; machine-learned potential, ±0.6 kcal/mol)

product, barrier (kcal/mol)

C=C1C=C=C(Cl)SC1
C=C1C=C(C(=S)Cl)C1	54
C#CC(=S)Cl.C=C=C	58
C=C(C=C=C=S)CCl	62